Computed reactions and their energies (gas phase, no zero-point energy; reactants and products apart; from a machine-learned potential, ±0.7 kcal/mol)

From CN(N)C(=O)O.OC#C[SiH3]
1. CN(N)C(O)(O)C([SiH3])=C=O; ΔE -23.8 kcal/mol
2. CN(N)C(=O)O/C(O)=C/[SiH3]; ΔE -34.1 kcal/mol
3. CN(N)C(=O)O/C([SiH3])=C/O; ΔE -23.1 kcal/mol
4. CN(N)C(O)OC(O)=C=[SiH2]; ΔE 22.5 kcal/mol
5. NN(CC([SiH3])[C]O)C(=O)O; ΔE 4.9 kcal/mol

From CC(=O)[C@H](N)[C@H](N)C1CC1
1. C/C(O)=C\N.N=CC1CC1; ΔE 30.6 kcal/mol